Isomers by computed energy, kcal/mol (gas phase, no zero-point energy; best shapes found; ±0.5 kcal/mol)

N#CC(=C=S)NC=O < N#CC#CSNC=O < N#CC(=C=S)OC=N < N#CC#CSC1NO1
0.0, 17.9, 21.9, 74.1

C=C(BO)C(C)O < C[C@H]1O[C@@]1(C)BO < C[C@H]1O[C@]1(C)BO < C[C@H](O)[C@@]1(C)BO1
0.0, 10.9, 11.4, 26.6

CC1=CCC(C=O)=C1 < C=C1C=C(C=O)CC1 < C=C1C(C=O)=CC1C < CC1=C[C@]2(C=O)C[C@H]12
0.0, 3.6, 32.9, 46.8

CC(C)C/N=N/N < CC(C)CNN=N < CC(C)/C=N\NN
0.0, 1.9, 12.6

CN1CCC(CO)C1 < CN(C)CCCC=O < CN(C)CC/C=C/O
0.0, 8.6, 17.9

SC1CCCCS1 < C[C@H]1CC[C@@H](S)S1 < SCC1CCCS1 < CCCCSC=S < S=CCCCCS < S/C=C/CCCS < [S-]C1CCCC[SH+]1
0.0, 0.1, 0.9, 13.5, 19.8, 20.7, 38.9